Calculated reaction path (electronic energies, gas phase; from a machine-learned potential, ±0.6 kcal/mol)

C=C(OCS)C(C)O → C=S.CC(=O)C(C)O

Start (Å)
C -1.128 -0.504 -0.596
C -0.017 -0.022 -0.036
O 1.148 0.268 -0.691
C 1.188 0.073 -2.085
S 0.465 1.414 -3.058
C 0.175 0.295 1.424
C -0.997 -0.072 2.303
O 1.308 -0.404 1.926
H -1.224 -0.705 -1.650
H -1.978 -0.720 0.028
H 2.240 0.064 -2.356
H 0.739 -0.882 -2.352
H -0.817 1.115 -2.832
H 0.356 1.373 1.491
H -0.747 0.168 3.334
H -1.886 0.487 2.021
H -1.202 -1.138 2.238
H 2.030 -0.250 1.314

Saddle point (Å), 30.7 kcal/mol above the start
C -1.175 -0.091 -0.839
C 0.016 -0.111 -0.082
O 1.149 -0.318 -0.657
C 1.238 -0.173 -2.203
S 0.505 1.298 -2.811
C 0.123 0.405 1.331
C -0.942 -0.147 2.256
O 1.377 0.115 1.897
H -1.272 -0.896 -1.564
H -2.085 0.122 -0.296
H 2.314 -0.192 -2.322
H 0.791 -1.097 -2.566
H -0.829 0.776 -1.651
H -0.011 1.494 1.234
H -0.768 0.245 3.256
H -1.938 0.150 1.937
H -0.886 -1.233 2.293
H 2.045 0.214 1.212

Product (Å), -0.6 kcal/mol from the start
C -1.645 -0.563 -0.730
C -0.317 -0.561 -0.034
O 0.534 -1.401 -0.255
C 2.264 0.219 -2.392
S 1.273 1.485 -2.307
C -0.042 0.520 0.998
C -0.954 0.366 2.210
O 1.306 0.465 1.390
H -1.666 -1.361 -1.468
H -2.450 -0.703 -0.008
H 3.226 0.286 -2.890
H 2.007 -0.735 -1.940
H -1.799 0.401 -1.218
H -0.234 1.486 0.520
H -0.644 1.085 2.964
H -1.997 0.552 1.958
H -0.859 -0.634 2.632
H 1.655 -0.345 0.992

Changing bonds at start, saddle and product (Å; atoms numbered as listed): O3–C4 1.41, 1.56, 3.19; S5–H13 1.34, 1.84, 3.43; C1–H13 2.78, 1.24, 1.09


CC1NCC(=S)N(C)O1 → C/C=N/CC(=S)N(C)O

Start (Å)
C -0.489 2.121 1.398
C -0.500 1.045 0.346
N -1.544 0.095 0.545
C -1.479 -0.949 -0.466
C -0.088 -1.379 -0.901
S 0.086 -2.706 -1.883
N 0.928 -0.602 -0.528
C 2.326 -0.843 -0.792
O 0.796 0.417 0.432
H -0.414 1.674 2.388
H -1.413 2.689 1.338
H 0.357 2.788 1.251
H -0.598 1.455 -0.663
H -1.455 -0.301 1.473
H -1.988 -0.614 -1.371
H -2.004 -1.836 -0.120
H 2.791 -1.315 0.073
H 2.393 -1.503 -1.650
H 2.803 0.112 -0.990

Saddle point (Å), 38.1 kcal/mol above the start
C -0.931 2.386 1.196
C -1.119 1.306 0.210
N -1.376 0.101 0.545
C -1.264 -1.035 -0.384
C 0.142 -1.382 -0.856
S 0.163 -2.516 -2.110
N 1.170 -0.793 -0.279
C 2.536 -1.072 -0.686
O 1.074 0.073 0.737
H -1.084 2.029 2.211
H -1.602 3.218 0.988
H 0.096 2.737 1.099
H -1.035 1.505 -0.851
H -1.292 -0.115 1.530
H -1.854 -0.800 -1.266
H -1.707 -1.903 0.097
H 3.032 -1.581 0.138
H 2.536 -1.690 -1.577
H 3.024 -0.116 -0.859

Product (Å), 7.0 kcal/mol from the start
C -1.288 2.960 0.156
C -1.439 1.559 -0.324
N -0.889 0.580 0.267
C -1.071 -0.747 -0.312
C 0.286 -1.305 -0.699
S 0.620 -1.732 -2.269
N 1.154 -1.378 0.303
C 2.519 -1.838 0.235
O 0.797 -0.977 1.587
H -0.663 2.995 1.043
H -2.265 3.388 0.383
H -0.843 3.574 -0.627
H -2.045 1.395 -1.220
H 0.305 -0.139 1.441
H -1.700 -0.741 -1.201
H -1.509 -1.392 0.451
H 2.688 -2.520 1.065
H 2.656 -2.342 -0.714
H 3.198 -0.991 0.315

Changing bonds at start, saddle and product (Å; atoms numbered as listed): C2–O9 1.44, 2.57, 3.88; N3–H14 1.01, 1.01, 1.82; O9–H14 2.58, 2.50, 0.98